Easiest reactions found, calculated (gas phase, electronic energies; products apart; closed-shell steps only; from a machine-learned potential)

reaction, barrier, reaction energy (kcal/mol)
[C-]#[N+]C(=O)C=N >> O=C1C=NC=N1  39 ± 1  -19 ± 1
[C-]#[N+]C(=O)C=N >> C#N.[C-]#[NH+].[C-]#[O+]  50 ± 1  +7 ± 1
[C-]#[N+]C(=O)C=N >> [C-]#[N+]C(O)=C=N  76 ± 1  +26 ± 1
[C-]#[N+]C(=O)C=N >> [C-]#[N+]C(=O)C#N.[H][H]  106 ± 1  +28 ± 1
CC(C)(S)C1CCCCS1 >> CC(C)(S)/C=C/CCCS  75 ± 2  +20 ± 1
CC(C)(S)C1CCCCS1 >> C1CCSCC1.CC(C)=S  77 ± 1  +19 ± 1
CC(C)(S)C1CCCCS1 >> C=CCCC(S)C(C)(C)S  79 ± 2  +21 ± 1